Substituent effects on [R]C(=C)C with hydroxide (addition), computed (electronic energies, gas phase; relative to the pair in contact; lowest routes found)

R = ethynyl: C#CC(=C)C.[OH-] → C#CC([CH2-])(C)O

R,barrier / kcal/mol,reaction energy / kcal/mol
methylsulfinyl,10.3 ± 0.5,5.3 ± 0.5
H,11.9 ± 0.2,8.1 ± 0.2
methoxy,16.2 ± 0.3,7.6 ± 0.3
ethynyl,15.8 ± 0.3,12.1 ± 0.3
4-chlorophenyl,16.5 ± 0.8,12.8 ± 0.8
chloromethyl,12.6 ± 0.4,10.3 ± 0.4
difluoromethyl,13.1 ± 0.5,10.0 ± 0.5
dimethylamino,17.1 ± 0.6,13.5 ± 0.6